[1,3] shift of a group: 10 computed examples (gas phase, electronic energies; closed-shell steps only)

barrier, reaction energy in kcal/mol
CCO/C(F)=C/C=O → CCC(C=O)C(=O)F: 62.7 ± 2.1, -25.2 ± 0.6
CB(S)C(C)=C=O → CC(=O)/C(C)=B/S: 58.4 ± 0.5, 30.8 ± 0.5
C=C=CS/N=C\O → C=C(C=S)/N=C/O: 56.5 ± 0.5, -25.4 ± 0.5
O=CCOCC(=C=S)CF → C=C(COCC=O)C(F)=S: 56.2 ± 0.7, -10.8 ± 0.7
CB(S)C(C)=C=O → CC#COB(C)S: 48.0 ± 0.5, 15.0 ± 0.5
C=N[C@]1(O)CC[C@H]1Cl → OC1=NCC(Cl)CC1: 59.5 ± 2.1, -34.7 ± 0.6
N=CC(F)(Cl)Br → F/C(Cl)=C\NBr: 53.1 ± 2.2, 22.5 ± 0.4
CC1(P)CC1=C=S → C=C1C(=S)C1(C)P: 42.4 ± 2.1, 7.2 ± 0.5
CC1=CC(Br)(Br)[C@H](F)[C@H]1C → C[C@@H]1[C@@H](F)C(Br)=C[C@]1(C)Br: 35.9 ± 2.1, -2.2 ± 0.7
C#CCCC(N)(CN)CN → C=C=CCC(N)(CN)CN: 81.8 ± 2.1, -0.9 ± 0.7